Isomers, calculated energies in kcal/mol (electronic energies, gas phase; best shapes found; ±0.7 kcal/mol)

CCC(=O)OC=N  0
C=NOC(=O)CC  35
C=NO/C(O)=C/C  57

C=CCN1NCC(C)C1=O  0
C=CCOC1=NNCC1C  15
C=CCO[C@H]1N=NC[C@H]1C  24
C=CCOC(N=N)C(=C)C  42
C=CCO/C(=C/C)[N-][NH+]=C  53
C=CCOC1=C(C)C[NH2+][N-]1  57

C=CC(C)(S)N(C#N)CC  0
CCN=C=NC/C=C(/C)S  5
CCN=C=NC/C=C(\C)S  6

NN(C=O)C(=P)C=S  0
NN(C=O)C(P)=C=S  6
NN1COPC1=C=S  6
NN(C=O)C1=[PH]=C1S  12
N/N=C/OSC#CP  43